Loss of isocyanic acid, calculated barrier and reaction energy (gas phase, no zero-point energy; products apart; closed-shell steps only; machine-learned potential)

barrier, reaction energy in eV
- NC(=O)OC1(S)CC1 → N=C=O.OC1(S)CC1: 2.40 ± 0.02, +0.96 ± 0.02
- CC#CCC(C)OC(=O)CC(N)=O → C=C(O)OC(C)CC#CC.N=C=O: 2.29 ± 0.04, +1.83 ± 0.04
- N=C(O)C1BSC1 → B1CCS1.N=C=O: 3.39 ± 0.02, +0.21 ± 0.02
- C#CCCC(=O)OC(C)CC(N)=O → C#CCCC(=O)OC(C)C.N=C=O: 3.80 ± 0.04, +0.70 ± 0.04
- CC(C)OC(=O)CC(N)=O → C=C(O)OC(C)C.N=C=O: 2.29 ± 0.03, +1.86 ± 0.03
- N=C(O)NN → N=C=O.NN: 2.02 ± 0.02, +0.44 ± 0.02